Calculated reactions, lowest barriers found (gas phase, electronic energies; products apart, ions in contact; closed-shell steps only; from a machine-learned potential)

# CC(C)CC1(CS)CCCS1
- CC(C)C/C(=C/CCS)CS: Ea = 70.1 ± 2.1 kcal/mol, energy change 17.1 ± 0.8 kcal/mol
- CC(C)/C=C(\CS)CCCS: Ea = 72.0 ± 2.2 kcal/mol, energy change 17.0 ± 0.8 kcal/mol
- C=S.CC(C)CC1CCCS1: Ea = 78.2 ± 0.8 kcal/mol, energy change 26.6 ± 0.8 kcal/mol

* * *

# C#CC(C)=C=COC(C)=C=C
- C#C/C(C)=C/[C@H]1O[C@@]1(C)C#C: Ea = 45.5 ± 0.5 kcal/mol, energy change -13.0 ± 0.4 kcal/mol
- C#C/C(C)=C/C=O.C=C=C=C: Ea = 52.7 ± 0.6 kcal/mol, energy change -0.3 ± 0.5 kcal/mol
- C=C=C(C)C#COC(C)=C=C: Ea = 67.1 ± 0.4 kcal/mol, energy change 8.0 ± 0.4 kcal/mol  ([1,5] hydrogen shift)

* * *

# C#CN1CCC(C)P1
- C=[C-][N+]1=PC(C)CC1: Ea = 43.4 ± 0.6 kcal/mol, energy change 13.7 ± 0.6 kcal/mol  ([1,4] hydrogen shift)
- C=[C-][N+]1=CCC(C)P1: Ea = 61.9 ± 0.6 kcal/mol, energy change 27.4 ± 0.6 kcal/mol  ([1,4] hydrogen shift)
- C=C=NPC(C)C=C: Ea = 66.1 ± 0.6 kcal/mol, energy change -1.7 ± 0.6 kcal/mol

* * *

# CCCC(CN)C(=O)Cl
- CCCC1CNC1=O.Cl: Ea = 26.3 ± 0.6 kcal/mol, energy change 12.4 ± 0.6 kcal/mol  (loss of hydrogen chloride)
- CCCC(=C=O)CN.Cl: Ea = 45.9 ± 0.6 kcal/mol, energy change 29.9 ± 0.6 kcal/mol  (loss of hydrogen chloride)
- CCC/C(CN)=C(/O)Cl: Ea = 48.6 ± 0.6 kcal/mol, energy change 14.2 ± 0.6 kcal/mol
- C=CC.NC/C=C(\O)Cl: Ea = 68.7 ± 0.6 kcal/mol, energy change 38.8 ± 0.7 kcal/mol  (loss of propene)
- CCCC(Cl)C(=O)CN: Ea = 79.6 ± 0.7 kcal/mol, energy change 7.3 ± 0.6 kcal/mol
- NC[C@H]1CCC[C@]1(O)Cl: Ea = 86.9 ± 0.6 kcal/mol, energy change -3.9 ± 0.6 kcal/mol

* * *

# CC(Cl)C1(F)CCC1
- C=CC1(F)CCC1.Cl: Ea = 58.9 ± 0.6 kcal/mol, energy change 21.5 ± 0.6 kcal/mol  (loss of hydrogen chloride)
- C[C@H]1CCC[C@]1(F)Cl: Ea = 59.7 ± 0.6 kcal/mol, energy change -18.7 ± 0.6 kcal/mol
- CC(Cl)=C1CCC1.F: Ea = 63.0 ± 0.6 kcal/mol, energy change 16.4 ± 0.6 kcal/mol  (loss of hydrogen fluoride)
- CC(Cl)C1=CCC1.F: Ea = 64.5 ± 0.6 kcal/mol, energy change 19.7 ± 0.6 kcal/mol  (loss of hydrogen fluoride)
- C=C.C=C(F)C(C)Cl: Ea = 70.0 ± 2.1 kcal/mol, energy change 27.0 ± 0.6 kcal/mol  (retro-[2+2] cycloaddition)
- FC1(CCCl)CCC1: Ea = 76.9 ± 0.6 kcal/mol, energy change 1.4 ± 0.6 kcal/mol
- C=C[C@](C)(F)[C@@H](C)Cl: Ea = 82.5 ± 2.1 kcal/mol, energy change -2.2 ± 0.6 kcal/mol

* * *

# C=C1NCN(C)CC1Cl
- C=C1C=CN(C)CN1.Cl: Ea = 50.4 ± 0.7 kcal/mol, energy change 8.6 ± 0.6 kcal/mol  (loss of hydrogen chloride)
- CC1=NCN(C)CC1Cl: Ea = 61.6 ± 0.7 kcal/mol, energy change -7.7 ± 0.6 kcal/mol  ([1,3] hydrogen shift)
- C=C1NC[NH+](C)C[C-]1Cl: Ea = 66.7 ± 0.6 kcal/mol, energy change 57.9 ± 0.6 kcal/mol  (hydrogen shift)
- C=C1[NH2+]CN(C)C[C-]1Cl: Ea = 73.1 ± 0.6 kcal/mol, energy change 55.2 ± 0.7 kcal/mol  (hydrogen shift)
- [CH-]=C1[NH2+]CN(C)CC1Cl: Ea = 76.3 ± 0.6 kcal/mol, energy change 70.2 ± 0.6 kcal/mol  ([1,3] hydrogen shift)

* * *

# CCC(=S)C(NC)OO
- CCC(O)(C=O)SNC: Ea = 36.9 ± 0.7 kcal/mol, energy change -59.9 ± 0.6 kcal/mol

* * *

# CC(=N)C1(C)[BH2-][OH+]1
- CC(=N)C(C)BO: Ea = 23.7 ± 0.5 kcal/mol, energy change -55.3 ± 0.5 kcal/mol
- CC(=N)C1(C)BO1.[H][H]: Ea = 36.2 ± 0.5 kcal/mol, energy change 7.2 ± 0.5 kcal/mol  (loss of hydrogen)
- C[BH2-]C(C)(O)C#[NH+]: Ea = 50.5 ± 0.5 kcal/mol, energy change 27.8 ± 0.5 kcal/mol
- BOC(C)C(C)=N: Ea = 52.7 ± 0.5 kcal/mol, energy change -32.4 ± 0.5 kcal/mol

* * *

# Cc1ccc(CC(N)([O-])F)cc1
- NC(=O)F.[CH2-]c1ccc(C)cc1: Ea = 19.7 ± 0.8 kcal/mol, energy change 8.2 ± 0.8 kcal/mol  (dissociation)

* * *

# CS[C@H]1[C@H]2CC[C@@H]1NO2
- CSC1C2CCC1[NH+]2[O-]: Ea = 46.7 ± 2.1 kcal/mol, energy change 27.9 ± 0.6 kcal/mol  ([1,2] shift of a group)

* * *

# C/C=C/C(=C=O)N1CC1
- C=C/N=C(C=O)/C=C/C: Ea = 32.2 ± 2.1 kcal/mol, energy change -23.8 ± 0.6 kcal/mol
- C/C=C/C#CO.C1=NC1: Ea = 72.5 ± 0.6 kcal/mol, energy change 50.9 ± 0.6 kcal/mol

* * *

# CO/C(C)=C(\C)[SiH2]C
- C=C(OC)C(C)[SiH2]C: Ea = 71.4 ± 0.6 kcal/mol, energy change -1.7 ± 0.6 kcal/mol  ([1,3] hydrogen shift)
- C=C=C(C)[SiH2]C.CO: Ea = 76.1 ± 0.6 kcal/mol, energy change 28.5 ± 0.6 kcal/mol  (loss of methanol)
- C.C=C(OC)C(C)=[SiH2]: Ea = 77.3 ± 0.6 kcal/mol, energy change 42.8 ± 0.6 kcal/mol  (loss of methane)
- C=C([SiH2]C)C(C)OC: Ea = 78.3 ± 2.1 kcal/mol, energy change 2.1 ± 0.6 kcal/mol
- C/C=C(/C)[SiH2]C.C=O: Ea = 94.9 ± 0.6 kcal/mol, energy change 13.6 ± 0.6 kcal/mol  (loss of formaldehyde)